[1,3] shift of a group, calculated (gas phase, no zero-point energy; closed-shell steps only; machine-learned potential, ±0.6 kcal/mol)

(barrier, reaction energy; kcal/mol)
C#CCC1=CC(C(C)C)C1 → C#C[C@@H]1C(=C)C[C@@H]1C(C)C: 86.7, -2.1
C=CC(C)(C)B(C)P → CB(P)CC=C(C)C: 11.2, -5.3
S=CO/C=N\C1CN1 → S=COC1N=CCN1: 55.3, -31.2
CCC/C=C(\C)CCl → C=C(C)C(Cl)CCC: 50.2, -1.3
O=[N+]([O-])C1C=C(F)C1 → [O-][N+]1=CCC(F)=CO1: 82.4, 3.6
C/C=C/OC=N → CC(C=N)C=O: 69.5, -5.9